Calculated reaction energies (electronic energies, gas phase; reactants and products apart; closed-shell steps only; machine-learned potential)

From F[C@@]12C[C@@H]1CC2=S

| product | reaction energy (kcal/mol) |
|---|---|
| C=CCC(F)=C=S | 1.2 ± 0.5 |
| C=C/C(F)=C1\CS1 | -6.2 ± 0.5 |
| F[C@@]12C[C@@H]1C=C2S | 17.2 ± 0.5 |

From NC1=NCS[C]1.NCNOC=O

| product | reaction energy (kcal/mol) |
|---|---|
| NCNOC(O)NC1=NCS[C]1 | -3.7 ± 0.8 |

From CCC(C=O)(NC)P(C)NO

| product | reaction energy (kcal/mol) |
|---|---|
| C=C.CN/C(=C\O)P(C)NO | 22.7 ± 0.8 |
| C=N.CC/C(=C\O)P(C)NO | 18.8 ± 0.8 |
| C/P=N\O.CCC(C=O)NC | 23.5 ± 0.8 |

From CCC1=CON1CN.ON=C=S

| product | reaction energy (kcal/mol) |
|---|---|
| C/C=C1/C(S/C=N/O)ON1CN | -24.1 ± 0.8 |

From CCC(C#CN(C)O)OC

| product | reaction energy (kcal/mol) |
|---|---|
| CCC(OC)C(O)=C=NC | -45.1 ± 0.7 |
| C=O.CCC=C=CN(C)O | 4.8 ± 0.8 |
| CCC(C=C=[N+](C)[O-])OC | -0.5 ± 0.8 |

From C=C/C(C)=C1/CO1

| product | reaction energy (kcal/mol) |
|---|---|
| C=CC1(C)CC1=O | -6.6 ± 0.3 |
| CC1=CCC12CO2 | 1.0 ± 0.3 |

From NC1=NC(N)(O)OC(=O)O1

| product | reaction energy (kcal/mol) |
|---|---|
| NC(=O)/N=C(\N)O.O=C=O | -30.9 ± 0.7 |
| NC(=O)/N=C(/N)O.O=C=O | -34.3 ± 0.7 |
| NC(=O)/N=C(/O)OC(N)=O | -11.3 ± 0.7 |
| N=C1NC(N)(O)OC(=O)O1 | 6.5 ± 0.7 |

From O=C(F)[SiH2]CO

| product | reaction energy (kcal/mol) |
|---|---|
| OC[SiH2]F.[C-]#[O+] | -30.7 ± 0.4 |
| C1O[SiH2]1.F.[C-]#[O+] | 18.9 ± 0.4 |
| OC1(F)OC[SiH2]1 | 17.9 ± 0.4 |
| F.O=C=[SiH]CO | 33.9 ± 0.5 |
| O=C(F)[SiH]1CO1.[H][H] | 23.7 ± 0.4 |

From O=NC(=O)N1CCNC1

| product | reaction energy (kcal/mol) |
|---|---|
| C1=NCCN1.O=C=NO | 7.0 ± 2.1 |
| C=NCCNC(=O)N=O | 5.7 ± 2.1 |
| C1=NCNC1.O=CN=O | 33.3 ± 2.1 |
| O=NC1=NCNCCO1 | 19.8 ± 2.1 |
| O=NC1(O)N2CCN1C2 | 37.1 ± 2.1 |
| C=NCN(C)C(=O)N=O | 14.5 ± 2.1 |

From CO/C(C#CNO)=C(/O)Cl

| product | reaction energy (kcal/mol) |
|---|---|
| COC(=C=C=N)C(=O)Cl.O | -46.1 ± 0.7 |
| COC(=C=O)C#CNO.Cl | 17.3 ± 0.7 |

From NOc1nc(=O)oo1

| product | reaction energy (kcal/mol) |
|---|---|
| NOC(=O)N1OC1=O | -0.3 ± 0.6 |
| Nn1c(=O)ooc1=O | -34.1 ± 0.6 |
| O=C(/N=C1\NO1)OO | 30.5 ± 0.6 |

From C=CN[C@@H]1CN=C(N)[C@@H]1C

| product | reaction energy (kcal/mol) |
|---|---|
| C=CN[C@@H]1CNC(=N)[C@@H]1C | 2.1 ± 0.7 |
| C=C[N-][C@@H]1CNC(=[NH2+])[C@@H]1C | 47.8 ± 0.7 |
| C/C=N/[C@@H]1CN=C(N)[C@@H]1C | -4.5 ± 0.7 |
| C=C.CC1C(=N)CN=C1N | 16.6 ± 0.7 |
| C=C/N=C/C(C)/C(N)=N\C | 17.8 ± 0.7 |
| C=C/N=C/C/N=C(/N)CC | 16.6 ± 0.7 |